Calculated relative energies of isomers, kcal/mol (gas phase, no zero-point energy; best shapes found; machine-learned potential)

C[C@H]1CC[C@]1(Cl)C#N < CC1CCC(Cl)=C=N1 < CC1(Cl)[C]N=CCC1
0.0, 36.7 ± 0.6, 46.1 ± 0.6

CC1(F)C=CCC1=O < O=C1CC[C@H]2C[C@@]12F < CC1(F)C=CC=C1O < C=C/C=C(/F)C(C)=O < C/C(F)=C\C=C/C=O
0.0, 10.3 ± 0.6, 11.2 ± 0.6, 14.1 ± 0.6, 15.0 ± 0.6

CCCC(S)CC#N < CCC/C=C\C(=N)S < CCCC(S)C=C=N < CCCC([S-])CC#[NH+]
0.0, 15.1 ± 0.6, 26.3 ± 0.6, 67.3 ± 2.1

O=C=C=C/C=C/P ≈ O=C[C@]12C=C[C@H]1P2 < O=C=C1C=CC1P < OC#C/C=C\C=P < O=CC1=C(P)C=C1 < O=C(P)C1=CC=C1
0.0, 0.0, 1.7 ± 0.5, 12.2 ± 0.5, 25.8 ± 0.5, 27.8 ± 0.5

CCO/C=C1/CCC(O)(S)S1 < CCO/C=C(\S)CCC(=O)S < CCO/C=C(\S)CCC(O)=S
0.0, 0.8 ± 0.8, 1.9 ± 0.8

CC/C(N)=C(/Br)C(N)=S < CS/C(N)=C(/Br)C(C)=N < C=C(N)/C(Br)=C(/N)SC < CSC1(N)CC(N)=C1Br < C=[S+][C-](N)/C(Br)=C(\C)N < C=C(N)/C(Br)=C(/[NH-])[SH+]C
0.0, 18.4 ± 0.6, 20.6 ± 0.6, 26.6 ± 0.6, 48.0 ± 0.7, 70.5 ± 0.7

CC(=O)[C@H](C)[C@@H](C)C=O < CC1=CO[C@](C)(O)[C@@H]1C < CC(=O)C(C)/C(C)=C\O < C/C(O)=C(/C)C(C)C=O < C=C(O)[C@H](C)[C@H](C)C=O < C=C(O)C(C)/C(C)=C\O
0.0, 3.4 ± 0.4, 5.4 ± 0.4, 12.9 ± 0.4, 13.6 ± 0.4, 18.8 ± 0.4

CC1CCCN(CCl)C1 < CC1(C)CCCN1CCl < CCCC(C)(C)/N=C\Cl < C=C(C)CCCNCCl
0.0, 3.8 ± 0.6, 13.2 ± 0.6, 18.6 ± 0.6

C=C/C=N/SN < NSC1C=NC1 < NSN1C=CC1
0.0, 10.9 ± 0.4, 22.8 ± 0.4

CC[C@]1(S)C(OC)=N[C@@H]1C < C/C=N/C(OC)=C(/S)CC < C/C=N/C(OC)C(=S)CC < CC/N=C(\OC)C1(S)CC1
0.0, 2.1 ± 0.7, 5.3 ± 0.7, 10.6 ± 0.7